[R]C=CO with vinyl alcohol (addition): computed barriers for 8 substituents R (electronic energies, gas phase; relative to separate molecules; lowest routes found; machine-learned potential, ±0.5 kcal/mol)

R = ethyl: C=CO.CC/C=C/O → CCC(C=O)CCO

| R | barrier (kcal/mol) | reaction energy (kcal/mol) |
|---|---|---|
| fluoro | 31 | -34 |
| methoxy | 31 | -31 |
| bromo | 34 | -32 |
| isopropyl | 35 | -29 |
| fluoromethyl | 35 | -27 |
| cyanomethyl | 36 | -28 |
| mercapto | 36 | -31 |
| ethyl | 37 | -29 |